Computed reactant, transition state and product (electronic energies, gas phase; ±0.8 kcal/mol)

CNO[Si@@H](C)[C@H](CF)N(C)O → C/N=C/CF.CNO[SiH](C)O

Reactant (Å):
C -0.398 -1.169 3.517
N -0.357 -1.804 2.210
O 0.488 -0.976 1.373
Si -0.408 -0.518 0.038
C -1.943 0.378 0.559
C 0.930 0.499 -0.857
C 1.214 1.835 -0.211
F 0.085 2.658 -0.297
N 0.665 0.711 -2.289
C 1.012 -0.448 -3.096
O -0.776 0.818 -2.424
H -0.914 -1.843 4.199
H -0.966 -0.244 3.442
H 0.598 -0.944 3.903
H 0.183 -2.660 2.289
H -0.747 -1.713 -0.758
H -2.596 0.521 -0.301
H -1.718 1.356 0.983
H -2.475 -0.218 1.301
H 1.857 -0.077 -0.769
H 2.014 2.355 -0.736
H 1.460 1.723 0.844
H 2.087 -0.599 -3.019
H 0.491 -1.354 -2.774
H 0.755 -0.237 -4.129
H -0.924 1.760 -2.305

Transition state (Å), 30.4 kcal/mol above it:
C -0.675 -0.873 3.332
N -0.615 -1.498 2.021
O 0.220 -0.660 1.194
Si -0.612 -0.341 -0.275
C -2.223 0.371 0.348
C 1.328 0.375 -0.823
C 1.655 1.572 0.017
F 0.486 2.325 0.226
N 1.006 0.654 -2.115
C 1.222 -0.430 -3.055
O -0.865 0.514 -1.938
H -1.173 -1.566 4.011
H -1.266 0.037 3.264
H 0.314 -0.623 3.722
H -0.067 -2.348 2.099
H -0.671 -1.669 -0.912
H -2.988 0.306 -0.426
H -2.080 1.427 0.588
H -2.572 -0.141 1.240
H 1.881 -0.541 -0.627
H 2.358 2.246 -0.471
H 2.023 1.263 0.991
H 2.274 -0.356 -3.339
H 1.039 -1.414 -2.621
H 0.604 -0.283 -3.933
H -0.989 1.463 -1.821

Product (Å), at -57.0 kcal/mol:
C -0.234 -1.534 2.680
N -0.840 -2.031 1.457
O -0.494 -1.093 0.404
Si -1.969 -0.654 -0.247
C -3.000 0.203 1.029
C 1.682 1.136 -1.031
C 1.277 2.479 -0.522
F -0.122 2.585 -0.551
N 2.576 1.050 -1.926
C 2.941 -0.290 -2.351
O -1.623 0.310 -1.512
H -0.358 -2.298 3.448
H -0.758 -0.634 2.995
H 0.826 -1.306 2.556
H -0.355 -2.875 1.173
H -2.631 -1.840 -0.805
H -3.969 0.477 0.611
H -2.510 1.117 1.370
H -3.171 -0.441 1.891
H 1.185 0.266 -0.590
H 1.690 3.266 -1.147
H 1.574 2.618 0.517
H 4.006 -0.435 -2.175
H 2.376 -1.072 -1.836
H 2.775 -0.369 -3.423
H -1.255 1.176 -1.322

Changing bonds at start, saddle and product (Å; atoms numbered as listed): Si4–C6 1.90, 2.14, 4.14; N9–O11 1.45, 1.88, 4.28; Si4–O11 2.83, 1.89, 1.63